Ring closure (ring of 4), calculated (gas phase, no zero-point energy; closed-shell steps only; ±0.6 kcal/mol)

(reaction energy; kcal/mol)
C=C=C(C(=C)C)C(C)C | C=C1CC(C)=C1C(C)C | -6.5
C/C=C(\Cl)C(=N)/C=C\CC | CC/C=C\C1=C(Cl)C(C)N1 | 15.4
CSC1=C=CC=C(C)S1 | CSC1=C2C=CC2(C)S1 | 22.1
C/C=N/C(OC)=C(/S)CC | CC[C@@]1(S)C(OC)=N[C@H]1C | -2.1
C=C(O)C(=S)Cl | OC1=C(Cl)SC1 | 10.0
C=CC(F)=C=CC(=C)C | C=C(C)/C=C1/CC=C1F | -5.3